Calculated barriers (electronic energies, gas phase; from a machine-learned potential, ±0.5 kcal/mol)

O=C(CCO)CCCO

| product | barrier (kcal/mol) |
|---|---|
| C=C(O)CCCO.C=O | 42 |
| C=CC(=O)CCCO.O | 65 |
| OCC/C=C(\O)CCO | 73 |
| OC/C=C(\O)CCCO | 73 |
| C=CCC(=O)CCO.O | 73 |
| C=O.CC(=O)CCCO | 93 |
| C=O.CCC(=O)CCO | 98 |